Calculated reactions, lowest barriers found (gas phase, electronic energies; reactants and products apart; closed-shell steps only; machine-learned potential, ±3 kJ/mol)

reaction, barrier, reaction energy (kJ/mol)
CC(C)(N)/C=C/C=C/SN>>CC(C)(N)C(N)/C=C\C=S,278,-20
CC(C)(N)/C=C/C=C/SN>>C[C@]1(N)C[C@@H]1/C=C\CSN,309,+55
CC(C)(N)/C=C/C=C/SN>>C=C(C)N.C=C/C=C/SN,414,+88
O=C(O)OCS.OC1(P)C=C1S>>O.O=C(O)OCS.PC1=CC1=S,65,0
CC1=C(O)SCC(N)O1>>C=CN.CC(=O)C(O)=S,139,+50
CC1=C(O)SCC(N)O1>>CC(=O)C(O)SCC=N,168,+14
CC1=C(O)SCC(N)O1>>CC(=C=O)OC(N)CS,243,+104
CC1=C(O)SCC(N)O1>>C/C(O)=C(\O)S/C=C/N,245,+53
CC1=C(O)SCC(N)O1>>CC(=O)C(O)S/C=C/N,247,+11
CC1=C(O)SCC(N)O1>>C=C1OC(N)CSC1=O.[H][H],265,+93
C=N/C(C)=C/P.CSC(C)=C=N>>CSC(C)(C#N)CN/C(C)=C/P,39,-205
C=N/C(C)=C/P.CSC(C)=C=N>>C=NC(C)(C=P)N/C=C(\C)SC,117,-92
C=N/C(C)=C/P.CSC(C)=C=N>>CSC(=C=N)CC/N=C(/C)CP,225,-107
CC1=C(N)S1.ON1C=COC1>>C[C@]1([C@H]2C=NCO2)SC1=N.O,39,-330
CC1(SN2[SiH2]N2F)ONO1>>CC1(S[SiH2]F)ONO1.N#N,18,-676
CC1(SN2[SiH2]N2F)ONO1>>CC1(S/N=N/[SiH2]F)ONO1,26,-405
CC1=NC(F)SC1>>CC1(/N=C/F)CS1,197,+70
CC1=NC(F)SC1>>Cc1cscn1.F,221,-18
CC1=NC(F)SC1>>C=C(C)/N=C\SF,233,+144
CC1=NC(F)SC1>>CC(C=S)/N=C\F,252,+91
CC1=NC(F)SC1>>CC(C=S)/N=C/F,262,+94
CC1=NC(F)SC1>>C=C1CSC(F)N1,300,+32
C[O+](CC#N)C(C)(C)C>>C[N+]#CCOC(C)(C)C,228,-61